Isomers by computed energy, kcal/mol (gas phase, no zero-point energy; best shapes found)

CC1C=NC(=O)C1  0.0
C=C/C=N/C(C)=O  14.9 ± 0.5
C/C=C/N=C/C=O  26.8 ± 0.5
C/C=C/N1CC1=O  46.3 ± 0.5

O=C(F)C1=C(Cl)CCNS1  0.0
N=CCC(Cl)C(=S)C(=O)F  8.8 ± 0.7
C=C(Cl)C(/[S+]=N\C)=C(\[O-])F  36.7 ± 0.7
[O-]/C(F)=C1/S[NH2+]CC=C1Cl  41.0 ± 0.7

C[C@]1(CN)CCS[C@@]1(C)N  0.0
CC(=N)C(C)(CN)CCS  14.9 ± 0.7
C=C(N)C(C)(CN)CCS  18.9 ± 0.7
[CH-]=C([NH3+])C(C)(CN)CCS  81.7 ± 0.7

CCC(=O)/C(C)=N\O  0.0
CCC1(O)ON=C1C  12.4 ± 0.6
CCC(=O)CCN=O  15.2 ± 0.6
CCC(=O)C(C)N=O  15.6 ± 0.6

CS[C@H](C)[C@H](C)C=O  0.0
CSC(C)/C(C)=C\O  5.2 ± 0.6
CSC(C)/C(C)=C/O  6.4 ± 0.6

C=C1C=C=NCC#CO1  0.0
C#CN1C(=C)C12OC2=C  31.5 ± 0.6
C#CN1C/C1=C1\OC1=C  37.9 ± 0.6
C#C[N+]1=C(C([O-])=C=C)C1  52.0 ± 2.1
[C-]1=CCC2=C(O2)C2=[N+]1C2  78.7 ± 2.1

C[C@H]1CSC[C@]1(O)Cl  0.0
CSCC(C)C(=O)Cl  4.0 ± 0.6
CSC/C(C)=C(\O)Cl  19.6 ± 0.6

CC(=C\S)/C(=C/S)C(=O)S  0.0
CC(=C\S)/C(=C/S)C(O)=S  2.4 ± 0.7
CC(C=S)/C(=C/S)C(O)=S  5.2 ± 0.7
C/C(CS)=C(/C=S)C(O)=S  5.5 ± 0.7
C/C(=C\S)C(C=S)C(O)=S  9.0 ± 0.7
C[C@H]1[C@@H](S)[C@]1(C=S)C(=O)S  12.6 ± 0.7

FC1COCNN1  0.0
FCC1NNCO1  0.8 ± 0.5
OCN/N=C/CF  2.3 ± 0.5
OCNN/C=C\F  14.3 ± 0.5
NNCO/C=C/F  20.8 ± 0.5

C=NC(C)CC(=O)O  0.0
CC1CC(=O)ON1C  27.6 ± 0.6
C=CCC(=O)ONC  45.1 ± 0.6
CC1C=C(O)ON1C  53.1 ± 0.6